Calculated barriers (electronic energies, gas phase; closed-shell steps only)

CCCC(O)(Br)C#COCC

| product | barrier (kcal/mol) |
|---|---|
| Br.CCCC(=O)C#COCC | 23 ± 1 |
| Br.CC/C=C(\O)C#COCC | 33 ± 1 |
| C=C.CCCC(O)(Br)C=C=O | 33 ± 1 |
| CCCC(=O)/C=C(\Br)OCC | 64 ± 1 |
| CCC.CCOC#CC(=O)Br | 90 ± 1 |

F[B-](F)(F)/[O+]=C/C=C\Br

| product | barrier (kcal/mol) |
|---|---|
| FB(F)OC(F)/C=C\Br | 29 ± 1 |
| BrC1C=CO1.FB(F)F | 54 ± 1 |

C=CN(C)C1PNCCC1=C

| product | barrier (kcal/mol) |
|---|---|
| C=CN(C)[C@H]1P2NCC[C@]12C | 55 ± 2 |

CN/N=C(\CCO)OC

| product | barrier (kcal/mol) |
|---|---|
| C=C(/N=N/C)OC.CO | 77 ± 2 |
| CN/N=C1\CCO1.CO | 79 ± 1 |
| C.CO/C(=C/CO)N=N | 88 ± 2 |
| C=O.CN/N=C(\C)OC | 95 ± 1 |